Computed reactions and their energies (gas phase, electronic energies; products apart; closed-shell steps only)

SC1CONS1

| product | reaction energy (kJ/mol) |
|---|---|
| [S-]C1CON[SH+]1 | 170 ± 2 |
| NSC(S)C=O | -155 ± 2 |
| S=CCONS | 73 ± 2 |
| N=S.SC1CO1 | 113 ± 9 |

C/C(=C\C#CCl)C(C)N

| product | reaction energy (kJ/mol) |
|---|---|
| C=C(C=C=CCl)C(C)N | -11 ± 3 |
| C[C@@H]1N[C@]1(C)C=C=CCl | 27 ± 3 |

COn1ncnn1

| product | reaction energy (kJ/mol) |
|---|---|
| N#N.[CH]/N=N/OC | 38 ± 2 |
| C=O.c1nnn[nH]1 | -94 ± 2 |
| CO/N=N/N=C=N | 66 ± 2 |
| CON1[N-][N+]#CN1 | 241 ± 2 |